Calculated reactions, lowest barriers found (gas phase, electronic energies; relative to separate molecules; products apart, ions in contact; closed-shell steps only; machine-learned potential)

C[C@H](F)[C@](C)(O)CN(C)N
1. C=CC(C)(O)CN(C)N.F; ΔE = 71 ± 3 kJ/mol, barrier 252 ± 3 kJ/mol
2. C=C(CN(C)N)C(C)F.O; ΔE = 63 ± 3 kJ/mol, barrier 307 ± 3 kJ/mol
3. C.CC(F)C(=O)CN(C)N; ΔE = 46 ± 3 kJ/mol, barrier 378 ± 3 kJ/mol
4. CC(=O)CN(C)N.CCF; ΔE = 53 ± 3 kJ/mol, barrier 400 ± 3 kJ/mol

* * *

C=CC1(Br)CN1CN
1. C/C=C(/Br)C/N=C\N; ΔE = -101 ± 2 kJ/mol, barrier 142 ± 2 kJ/mol
2. C=CC1=NC[NH2+]C1.[Br-]; ΔE = -117 ± 3 kJ/mol, barrier 217 ± 2 kJ/mol
3. C=C=C1C[NH+]1CN.[Br-]; ΔE = 126 ± 3 kJ/mol, barrier 223 ± 3 kJ/mol
4. C=CC1=C[NH+]1CN.[Br-]; ΔE = 150 ± 2 kJ/mol, barrier 254 ± 2 kJ/mol

* * *

C=CC1(N=C)CCS1
1. C=CC1=NCSCC1; ΔE = -88 ± 2 kJ/mol, barrier 167 ± 2 kJ/mol
2. C=C/C(CC=S)=N/C; ΔE = 4 ± 2 kJ/mol, barrier 179 ± 9 kJ/mol
3. C=N/C(=C/C)CC=S; ΔE = 2 ± 2 kJ/mol, barrier 192 ± 2 kJ/mol
4. C1CC2SCCC2=N1; ΔE = -150 ± 2 kJ/mol, barrier 211 ± 2 kJ/mol

* * *

C[C@H](Br)[C@](C)(Cl)C#CO
1. CC(=C=C=O)C(C)Br.Cl; ΔE = -16 ± 3 kJ/mol, barrier 155 ± 3 kJ/mol
2. CC(=C=C(O)Cl)C(C)Br; ΔE = -39 ± 3 kJ/mol, barrier 167 ± 3 kJ/mol
3. Br.C=CC(C)(Cl)C#CO; ΔE = 98 ± 3 kJ/mol, barrier 242 ± 3 kJ/mol
4. C[C@H](Br)[C@](C)(Cl)C=C=O; ΔE = -131 ± 3 kJ/mol, barrier 260 ± 3 kJ/mol
5. C=CBr.CC(Cl)=C=CO; ΔE = 80 ± 3 kJ/mol, barrier 261 ± 3 kJ/mol

* * *

C=C(S)C(CS)(SC)N(C)O
1. C=S.CS/C(=C(/C)S)N(C)O; ΔE = 87 ± 3 kJ/mol, barrier 151 ± 3 kJ/mol
2. C=NO.CS/C(CS)=C(\C)S; ΔE = 13 ± 3 kJ/mol, barrier 183 ± 3 kJ/mol
3. C/C(S)=C(\CS)N(C)O.C=S; ΔE = 89 ± 3 kJ/mol, barrier 199 ± 3 kJ/mol
4. CSC(CS)(C(C)=S)N(C)O; ΔE = -3 ± 3 kJ/mol, barrier 241 ± 3 kJ/mol
5. C=C(S)C(O)(CS)N(C)SC; ΔE = -119 ± 3 kJ/mol, barrier 256 ± 9 kJ/mol
6. C=NC(CS)(SC)C(=C)S.O; ΔE = -88 ± 3 kJ/mol, barrier 256 ± 3 kJ/mol

* * *

C[C@H]1C[Si@@H]1F.ClC1CCSS1
1. CC(C[S+]1[CH-]CCS1)[SiH](F)Cl; ΔE = -137 ± 3 kJ/mol, barrier 140 ± 3 kJ/mol

* * *

CCPCCN
1. C=CPCC.N; ΔE = 60 ± 2 kJ/mol, barrier 267 ± 2 kJ/mol
2. C=PCC.CN; ΔE = 102 ± 2 kJ/mol, barrier 315 ± 2 kJ/mol
3. C.C=PCCN; ΔE = 86 ± 2 kJ/mol, barrier 374 ± 9 kJ/mol
4. C1CPN1.CC; ΔE = 75 ± 2 kJ/mol, barrier 383 ± 2 kJ/mol
5. C=N.CCPC; ΔE = 85 ± 2 kJ/mol, barrier 416 ± 2 kJ/mol

* * *

CC#CCSC.N=C(N)CN
1. CSC=C=C(C)C(N)(N)CN; ΔE = -45 ± 3 kJ/mol, barrier 157 ± 3 kJ/mol
2. CSC/C=C(\C)NC(=N)CN; ΔE = -135 ± 3 kJ/mol, barrier 160 ± 3 kJ/mol
3. C=C=C(CSC)NC(N)CN; ΔE = -7 ± 3 kJ/mol, barrier 198 ± 3 kJ/mol